Easiest reactions found, calculated (gas phase, no zero-point energy; products apart; closed-shell steps only)

From C[C@H]1OC(=O)[C@@H](N)CS1

| product | barrier (kcal/mol) | reaction energy (kcal/mol) |
|---|---|---|
| C=CSCC(N)C(=O)O | 49.7 ± 0.6 | 7.7 ± 0.6 |
| CSC(C)OC(=O)C=N | 107.2 ± 0.6 | 12.2 ± 0.6 |


From O=C(Cl)C12NN1C=C2F

| product | barrier (kcal/mol) | reaction energy (kcal/mol) |
|---|---|---|
| O=C(Cl)[C@]12N=C[C@@]1(F)N2 | 14.6 ± 0.6 | -15.4 ± 0.6 |
| O=C(Cl)c1[nH]ncc1F | 31.9 ± 2.2 | -79.4 ± 0.6 |
| O=C1N2C=C(F)C1(Cl)N2 | 51.2 ± 0.6 | -3.9 ± 0.7 |


From O=C=C=C(S)S

| product | barrier (kcal/mol) | reaction energy (kcal/mol) |
|---|---|---|
| O=C=CC(=S)S | 24.8 ± 0.4 | -19.2 ± 0.4 |
| O=C=C=C=S.S | 41.1 ± 0.4 | -3.1 ± 0.4 |
| OC#CC(=S)S | 44.0 ± 0.4 | 15.1 ± 0.4 |


From CS(N)(=O)=O

| product | barrier (kcal/mol) | reaction energy (kcal/mol) |
|---|---|---|
| CS(=N)(=O)O | 47.3 ± 0.4 | 24.7 ± 0.3 |
| C=S(N)(=O)O | 68.5 ± 0.3 | 47.9 ± 0.3 |
| C.N=S(=O)=O | 89.0 ± 0.4 | 35.3 ± 0.3 |


From NN1CCCN=C=C1Cl

| product | barrier (kcal/mol) | reaction energy (kcal/mol) |
|---|---|---|
| N/N=C(\Cl)C1=NCCC1 | 47.4 ± 2.1 | -54.5 ± 0.7 |


From CCCN(C#CN)OC

| product | barrier (kcal/mol) | reaction energy (kcal/mol) |
|---|---|---|
| C=O.CCCN=C=CN | 20.9 ± 0.6 | -32.3 ± 0.7 |
| CCCN=C=C(N)OC | 37.5 ± 2.2 | -43.7 ± 0.6 |
| C=CC.CONC#CN | 80.2 ± 0.8 | 21.9 ± 0.7 |


From CS[C@]1(C)N=CON[C@@H]1S

| product | barrier (kcal/mol) | reaction energy (kcal/mol) |
|---|---|---|
| CS/C(C)=N/C=O.N=CS | 32.8 ± 0.7 | -20.1 ± 0.7 |
| CS[C@]1(C)N=CO[NH2+][C@@H]1[S-] | 33.3 ± 0.7 | 19.6 ± 0.7 |
| CS/C(C)=N\C=O.N=CS | 38.7 ± 0.7 | -17.3 ± 0.7 |
| C=S.CC1=NCONC1S | 46.5 ± 0.7 | 28.1 ± 0.7 |
| CSC1(C)C=NOC=N1.S | 48.4 ± 0.7 | 6.4 ± 0.7 |
| CSC(C)(NC=O)C(=N)S | 57.0 ± 0.7 | -43.3 ± 0.7 |


From C1SP2C[SiH]12

| product | barrier (kcal/mol) | reaction energy (kcal/mol) |
|---|---|---|
| C=P[SiH]1CS1 | 37.4 ± 0.5 | 8.6 ± 0.4 |
| SC[SiH]1C=P1 | 58.2 ± 0.3 | 20.6 ± 0.4 |